Easiest reactions found, calculated (electronic energies, gas phase; products apart; closed-shell steps only; ±0.6 kcal/mol)

From CC(C)(O)/C=C/BO
1. B=O.C=CC(C)(C)O; barrier 63.6 kcal/mol, ΔE = +16.8 kcal/mol
2. CC1(C)OC1CBO; barrier 65.7 kcal/mol, ΔE = +12.1 kcal/mol
3. C=C(C)/C=C/BO.O; barrier 69.1 kcal/mol, ΔE = +10.8 kcal/mol
4. CC(C)=CC(O)BO; barrier 70.0 kcal/mol, ΔE = +6.7 kcal/mol
5. CC(C)(O)CC1BO1; barrier 71.4 kcal/mol, ΔE = +30.2 kcal/mol
6. CC(C)=C=CBO.O; barrier 81.0 kcal/mol, ΔE = +22.7 kcal/mol
7. C=CBO.CC(C)=O; barrier 88.3 kcal/mol, ΔE = +12.6 kcal/mol
8. C.CC(=O)/C=C/BO; barrier 92.5 kcal/mol, ΔE = +7.6 kcal/mol
From COC1(C)OC=C1CCl
1. CO/C(C)=C(/C=O)CCl; barrier 16.7 kcal/mol, ΔE = -20.2 kcal/mol
2. C=O.CC1=C(CCl)CO1; barrier 56.7 kcal/mol, ΔE = +16.3 kcal/mol
3. C#CCCl.COC(C)=O; barrier 62.9 kcal/mol, ΔE = +1.3 kcal/mol
From C[BH-]1[NH2+]C1C(C)(C)PNO
1. C[BH-]1[NH2+]C1C(C)(C)P=N.O; barrier 50.4 kcal/mol, ΔE = -25.5 kcal/mol